Calculated relative energies of isomers, kcal/mol (gas phase, no zero-point energy; best shapes found; ±0.8 kcal/mol)

C=CC1=NNC(N)(OC)ON1 < C=C/C(=N/NC(=N)OC)NO < C=CC(/N=[NH+]\[C-](N)OC)=N/O
0, 3, 22